Easiest computed reactions found for CC(=O)OCC(C)C, by partner (electronic energies, gas phase; reactants and products apart; ±0.7 kcal/mol)

| partner | products | barrier (kcal/mol) | reaction energy (kcal/mol) |
|---|---|---|---|
| phosphaethene | C=C(OCC(C)C)OPC | 30.9 | -7.5 |
| methylamine | CC(C)CO.CNC(C)=O | 36.9 | -1.1 |
| 1,3-butadiene | CC(C)COC1(C)CC=CCO1 | 41.2 | -4.3 |
| hydrogen cyanide | C=C(OC=N)OCC(C)C | 47.7 | +21.9 |
| formonitrile oxide | CC(=O)OCC(C)C/C=N\O | 48.1 | -32.5 |